Computed reactions and barriers (electronic energies, gas phase; relative to separate molecules; ±0.9 kcal/mol)

N#C[C:1](N)=[O:2].c1cc[cH:4]c([NH2:3])c1>>N#C[C@:1](N)([OH:2])[C@@H:4]1C=CC=CC1=[NH:3]
broken N3–H5; formed C1–C4, O2–H5
reaction energy +24.5 kcal/mol   activation energy 37.5 kcal/mol

N#C[C:1](N)=[O:2].Nc1c[cH:4]cc[cH:3]1>>N#C[C@:1]1(N)[O:2][C@@H:4]2C=C[C@H:3]1C(N)=C2
formed C1–C3, O2–C4
reaction energy +32.1 kcal/mol   activation energy 49.7 kcal/mol

N#C[C:1](N)=[O:2].c1cc[cH:4]c([NH2:3])c1>>N#C[C@H:1](N)[O:2][C@H:4]1C=CC=CC1=[NH:3]
broken N3–H5; formed C1–H5, O2–C4
reaction energy +39.6 kcal/mol   activation energy 74.7 kcal/mol

CP(C)[C:1]#[N:2].c1cc[cH:4]c([NH2:3])c1>>CP(C)[C:1](=[NH:2])[CH:4]1C=CC=CC1=[NH:3]
broken N3–H5; formed C1–C4, N2–H5
reaction energy +25.4 kcal/mol   activation energy 39.9 kcal/mol

CP(C)[C:1]#[N:2].Nc1c[cH:3]cc[cH:4]1>>CP(C)[C:1]1=[N:2][C@H:3]2C=C[C@@H:4]1C(N)=C2
formed C1–C4, N2–C3
reaction energy +26.6 kcal/mol   activation energy 44.2 kcal/mol

CP(C)[C:1]#[N:2].N[c:3]1cc[cH:4]cc1>>CP(C)[C:1]1=[N:2][C@@H:4]2C=C[C@@:3]1(N)C=C2
formed C1–C3, N2–C4
reaction energy +30.4 kcal/mol   activation energy 47.6 kcal/mol

CP(C)[C:1]#[N:2].Nc1cc[cH:3]c[cH:4]1>>CP(C)[C:1](=[NH:2])[CH:4]1C=[C:3]=CC=C1N
broken C3–H5; formed C1–C4, N2–H5
reaction energy +71.5 kcal/mol   activation energy 100.8 kcal/mol

CO[C:1](C#N)=[O:2].c1cc[cH:4]c([NH2:3])c1>>CO[C@@:1](C#N)([OH:2])[C@H:4]1C=CC=CC1=[NH:3]
broken N3–H5; formed C1–C4, O2–H5
reaction energy +21.5 kcal/mol   activation energy 33.7 kcal/mol

COC(=O)[C:1]#[N:2].c1cc[cH:4]c([NH2:3])c1>>COC(=O)[C:1](=[NH:2])[CH:4]1C=CC=CC1=[NH:3]
broken N3–H5; formed C1–C4, N2–H5
reaction energy +11.6 kcal/mol   activation energy 38.0 kcal/mol

COC(=O)[C:1]#[N:2].N[c:3]1cc[cH:4]cc1>>COC(=O)[C:1]1=[N:2][C@@H:4]2C=C[C@@:3]1(N)C=C2
formed C1–C3, N2–C4
reaction energy +21.4 kcal/mol   activation energy 39.9 kcal/mol

CO[C:1](C#N)=[O:2].Nc1c[cH:3]cc[cH:4]1>>CO[C@@:1]1(C#N)[O:2][C@@H:4]2C=C[C@H:3]1C=C2N
formed C1–C3, O2–C4
reaction energy +32.4 kcal/mol   activation energy 52.8 kcal/mol

CO[C:1]#[N:2].c1cc[cH:4]c([NH2:3])c1>>CO[C:1](=[NH:2])[CH:4]1C=CC=CC1=[NH:3]
broken N3–H5; formed C1–C4, N2–H5
reaction energy -0.3 kcal/mol   activation energy 26.0 kcal/mol

CO[C:1]#[N:2].c1ccc([NH2:3])cc1>>CO[C:1](=[NH:2])[NH:3]c1ccccc1
broken N3–H4; formed C1–N3, N2–H4
reaction energy -28.9 kcal/mol   activation energy 40.8 kcal/mol

CO[C:1]#[N:2].N[c:3]1cc[cH:4]cc1>>CO[C:1]1=[N:2][C@@H:4]2C=C[C@@:3]1(N)C=C2
formed C1–C3, N2–C4
reaction energy +10.9 kcal/mol   activation energy 44.7 kcal/mol

CO[C:1]#[N:2].Nc1c[cH:4]cc[cH:3]1>>CO[C:1]1=[N:2][C@@H:4]2C=C[C@H:3]1C(N)=C2
formed C1–C3, N2–C4
reaction energy +7.3 kcal/mol   activation energy 45.4 kcal/mol

N#CO[CH3:1].Nc1c[cH:2]cc[cH:3]1>>N#CO[CH2:1][CH:2]1C=C[CH2:3]C(N)=C1
broken C1–H4; formed C1–C2, H4–C3
reaction energy +7.0 kcal/mol   activation energy 73.1 kcal/mol